Computed reactant, transition state and product (gas phase, electronic energies; machine-learned potential, ±0.6 kcal/mol)

C=CC(N)=C=C(C)C1(S)CC1 → C=CC(N)=C=C(C)C(=S)CC

Reactant (Å):
C 2.683 0.587 2.690
C 1.510 0.508 2.052
C 1.277 0.990 0.689
N 2.340 1.678 0.066
C 0.137 0.721 0.075
C -0.944 0.321 -0.550
C -2.239 1.085 -0.508
C -0.952 -0.964 -1.325
S -1.408 -0.849 -3.052
C -1.338 -2.221 -0.584
C 0.083 -2.008 -1.022
H 3.562 0.996 2.216
H 2.786 0.215 3.700
H 0.652 0.066 2.540
H 2.725 2.398 0.662
H 2.062 2.076 -0.817
H -2.505 1.437 -1.505
H -3.046 0.435 -0.161
H -2.166 1.942 0.157
H -2.729 -0.713 -2.877
H -1.930 -2.953 -1.112
H -1.555 -2.105 0.468
H 0.444 -2.597 -1.851
H 0.817 -1.756 -0.272

Transition state (Å), 57.1 kcal/mol above it:
C 2.717 0.588 2.700
C 1.534 0.494 2.084
C 1.284 0.947 0.714
N 2.337 1.616 0.061
C 0.134 0.684 0.115
C -0.936 0.365 -0.573
C -2.203 1.172 -0.568
C -0.882 -0.827 -1.484
S -1.318 -0.570 -3.233
C -1.532 -2.225 -0.745
C -0.084 -2.005 -1.060
H 3.589 0.982 2.200
H 2.836 0.248 3.718
H 0.681 0.072 2.600
H 2.731 2.354 0.628
H 2.058 1.978 -0.838
H -2.413 1.535 -1.572
H -3.048 0.550 -0.262
H -2.119 2.009 0.120
H -2.043 -1.249 -1.758
H -2.063 -2.940 -1.362
H -1.888 -2.055 0.259
H 0.327 -2.599 -1.860
H 0.565 -1.838 -0.211

Product (Å), at -15.0 kcal/mol:
C 1.381 -0.166 3.217
C 0.554 0.208 2.236
C 0.999 0.674 0.920
N 2.386 0.853 0.737
C 0.126 0.843 -0.055
C -0.722 0.893 -1.067
C -1.520 2.133 -1.364
C -0.886 -0.300 -1.924
S -1.915 -0.294 -3.193
C -0.875 -2.370 -0.519
C -0.116 -1.544 -1.560
H 2.453 -0.177 3.084
H 0.991 -0.493 4.169
H -0.517 0.183 2.384
H 2.803 1.375 1.495
H 2.600 1.294 -0.144
H -1.310 2.489 -2.371
H -2.586 1.915 -1.321
H -1.280 2.912 -0.644
H -1.854 -2.654 -0.903
H -0.321 -3.276 -0.282
H -1.013 -1.805 0.402
H 0.023 -2.133 -2.463
H 0.862 -1.272 -1.162

Bond lengths, start to saddle to product (Å; atoms in order): C8–C10 1.51, 1.71, 2.50; S9–H20 1.34, 1.78, 3.29; C10–H20 3.08, 1.50, 1.09


CP1CC=C1C=S → C=C/C(C=S)=P/C (ring opening)

Reactant (Å):
C 1.938 -0.401 -0.561
P 0.965 0.631 0.610
C -0.149 1.603 -0.555
C -1.277 0.699 -0.140
C -0.658 -0.224 0.633
C -1.184 -1.366 1.347
S -2.608 -2.086 1.033
H 2.797 0.168 -0.916
H 2.314 -1.277 -0.034
H 1.337 -0.727 -1.410
H -0.280 2.658 -0.322
H 0.142 1.496 -1.600
H -2.337 0.807 -0.343
H -0.555 -1.757 2.145

Transition state (Å), 23.0 kcal/mol above it:
C 2.163 -0.546 -0.141
P 0.962 0.700 0.499
C -0.714 1.813 -0.846
C -1.425 0.905 -0.053
C -0.592 -0.119 0.410
C -0.970 -1.413 0.901
S -2.478 -2.034 0.832
H 3.187 -0.220 0.027
H 2.000 -1.489 0.387
H 2.012 -0.734 -1.204
H -1.004 2.853 -0.943
H -0.082 1.434 -1.637
H -2.439 1.075 0.293
H -0.177 -2.002 1.358

Product (Å), at 3.6 kcal/mol:
C 2.261 -0.945 0.433
P 1.256 0.597 0.316
C -1.203 2.183 -0.863
C -1.377 1.099 -0.102
C -0.348 0.068 0.107
C -0.755 -1.318 0.189
S -2.286 -1.867 0.044
H 3.305 -0.648 0.507
H 2.011 -1.524 1.321
H 2.145 -1.575 -0.448
H -1.984 2.923 -0.959
H -0.287 2.345 -1.415
H -2.327 0.926 0.386
H 0.033 -2.040 0.366

Changing bonds at start, saddle and product (Å; atoms numbered as listed): P2–C3 1.88, 2.42, 3.16